Calculated reaction path (gas phase, electronic energies; machine-learned potential, ±0.5 kcal/mol)

BOC/C=N/CN → B=O.C=CNCN

Reactant (Å):
B 2.16 -1.87 -1.54
O 1.73 -0.60 -1.56
C 0.34 -0.29 -1.60
C -0.01 0.56 -0.42
N -1.09 0.39 0.20
C -1.35 1.30 1.31
N -1.62 0.52 2.50
H 3.33 -2.04 -1.50
H 1.37 -2.77 -1.56
H 0.16 0.27 -2.52
H -0.27 -1.19 -1.60
H 0.73 1.33 -0.14
H -0.53 2.02 1.42
H -2.26 1.85 1.07
H -0.76 0.11 2.86
H -2.00 1.10 3.23

Transition state (Å), 50.5 kcal/mol above it:
B 1.41 -1.26 -0.68
O 1.50 -0.68 -1.80
C -0.09 0.48 -2.21
C -0.31 0.98 -0.94
N -0.74 0.10 -0.04
C -0.77 0.59 1.34
N -0.77 -0.53 2.26
H 2.11 -2.07 -0.16
H 0.32 -0.86 0.02
H 0.38 1.09 -2.97
H -0.64 -0.38 -2.54
H 0.15 1.92 -0.64
H 0.04 1.32 1.51
H -1.72 1.12 1.46
H 0.17 -0.89 2.38
H -1.11 -0.24 3.17

Product (Å), at -12.7 kcal/mol:
B 1.73 -1.68 -1.26
O 0.82 -2.26 -1.79
C 0.11 1.15 -2.03
C 0.09 1.16 -0.69
N -0.20 0.08 0.13
C -0.89 0.36 1.37
N -0.78 -0.80 2.24
H 2.64 -1.15 -0.76
H -0.60 -0.72 -0.35
H 0.43 2.03 -2.56
H -0.19 0.28 -2.60
H 0.38 2.05 -0.15
H -0.45 1.27 1.78
H -1.96 0.54 1.22
H 0.17 -0.90 2.56
H -1.38 -0.71 3.04

Changing bonds at start, saddle and product (Å; atoms numbered as listed): B1–H9 1.19, 1.35, 2.67; O2–C3 1.42, 2.01, 3.49; N5–H9 4.38, 1.43, 1.01


CSC(F)CN=O → C=CF.CSN=O

Reactant (Å):
C -0.41 1.39 -1.20
S -1.61 0.36 -0.33
C -0.63 -1.08 0.04
F -0.35 -1.82 -1.10
C 0.70 -0.80 0.71
N 0.45 -0.11 2.00
O 1.08 0.91 2.12
H 0.36 1.77 -0.52
H 0.05 0.83 -2.02
H -0.97 2.22 -1.61
H -1.27 -1.69 0.69
H 1.35 -0.20 0.08
H 1.18 -1.75 0.95

Transition state (Å), 44.7 kcal/mol above it:
C -0.63 1.60 -1.01
S -1.54 0.56 0.13
C -0.19 -1.45 -0.15
F 0.19 -1.22 -1.41
C 0.77 -1.42 0.84
N 0.31 0.43 1.56
O 1.10 1.23 1.27
H 0.24 2.02 -0.49
H -0.30 1.05 -1.88
H -1.28 2.42 -1.30
H -1.10 -2.02 -0.08
H 1.79 -1.20 0.57
H 0.59 -1.97 1.75

Product (Å), at +12.1 kcal/mol:
C -0.83 1.80 -0.95
S -1.77 1.07 0.39
C 0.26 -1.84 -0.26
F 0.43 -1.19 -1.43
C 1.24 -1.93 0.62
N -0.56 1.03 1.73
O 0.53 1.45 1.49
H 0.11 2.16 -0.52
H -0.62 1.05 -1.71
H -1.39 2.63 -1.37
H -0.73 -2.23 -0.16
H 2.21 -1.50 0.43
H 1.06 -2.45 1.54

Bond lengths, start to saddle to product (Å; atoms in order): S2–C3 1.79, 2.43, 3.61; C5–N6 1.48, 2.03, 3.64; S2–N6 3.15, 2.34, 1.80